Lowest calculated barriers found (gas phase, no zero-point energy; relative to separate molecules; products apart, ions in contact; from a machine-learned potential)

Reactions of C1=C2CCP2C1.CC(O)(F)CS

| product | barrier (kcal/mol) | reaction energy (kcal/mol) |
|---|---|---|
| CC(O)(F)CSP1CCC12CC2 | 27.4 ± 0.8 | -52.0 ± 0.8 |
| CC(F)(CS)OC12CCP1CC2 | 37.4 ± 0.9 | -38.7 ± 0.8 |


Reactions of N#CCC#CN

| product | barrier (kcal/mol) | reaction energy (kcal/mol) |
|---|---|---|
| N=C=C1CC1=N | 54.9 ± 0.4 | 30.2 ± 0.4 |
| C=C=C=N.[C-]#[NH+] | 61.9 ± 0.5 | 45.3 ± 0.4 |
| N#C/C=C\[C]N | 64.8 ± 0.4 | 11.0 ± 0.4 |
| N#CCC=C=N | 75.1 ± 0.4 | -12.2 ± 0.4 |
| NC#CC1C=N1 | 76.3 ± 2.0 | 41.1 ± 0.4 |
| C#N.C=C=C=N | 82.5 ± 0.5 | 30.1 ± 0.4 |
| N#CC=C=C=N.[H][H] | 91.2 ± 0.4 | 37.8 ± 0.4 |


Reactions of CC(NS)C(C)(C)Cl

| product | barrier (kcal/mol) | reaction energy (kcal/mol) |
|---|---|---|
| C=C(C)C(C)NS.Cl | 47.1 ± 0.6 | 21.4 ± 0.6 |
| CC(C)=C(C)NS.Cl | 54.2 ± 0.6 | 18.1 ± 0.6 |
| C.CC(C)(Cl)/C=[NH+]/[S-] | 65.5 ± 0.6 | 20.6 ± 0.6 |
| C/C=N\S.CC(C)Cl | 101.1 ± 0.6 | 17.1 ± 0.6 |
| C/C=N/S.CC(C)Cl | 101.2 ± 0.6 | 16.7 ± 0.6 |
| C.CC(C)(Cl)/C=N\S | 107.3 ± 0.6 | 17.7 ± 0.6 |


Reactions of NC(N)N=C=C=O

| product | barrier (kcal/mol) | reaction energy (kcal/mol) |
|---|---|---|
| NC=[N+]=C=C(N)[O-] | 21.9 ± 0.5 | -17.5 ± 0.5 |
| NC(N)=NC=C=O | 47.8 ± 0.5 | -37.7 ± 0.5 |


Reactions of COC[Cl+]CC(C)(C)C

| product | barrier (kcal/mol) | reaction energy (kcal/mol) |
|---|---|---|
| CC[C+](C)C.COCCl | 15.7 ± 0.6 | 1.1 ± 0.6 |
| C.C=O.CC(C)(C)[CH+]Cl | 63.3 ± 0.6 | 20.1 ± 0.7 |


Reactions of CC(C)(C)C#CC/N=C\F

| product | barrier (kcal/mol) | reaction energy (kcal/mol) |
|---|---|---|
| F.[C-]#[N+]CC#CC(C)(C)C | 52.3 ± 0.7 | 16.8 ± 0.7 |
| C#N.C=C=C(F)C(C)(C)C | 68.7 ± 0.7 | 10.8 ± 0.7 |